Isomers by computed energy, eV (gas phase, no zero-point energy; best shapes found; machine-learned potential, ±0.02 eV)

| isomer | energy |
|---|---|
| C=C(C)CC(Cl)CC | 0.00 |
| C=C(C)[C@H](C)[C@@H](C)Cl | 0.01 |
| C[C@@H]1[C@H](Cl)CC1(C)C | 0.10 |
| C=CC(C)(C)CCCl | 0.19 |
| C[C@@H]1[C@H](CCl)C1(C)C | 0.35 |